Calculated reaction energies (gas phase, electronic energies; reactants and products apart; ±0.6 kcal/mol)

# C=NCP(C)C.Cl

| product | reaction energy (kcal/mol) |
|---|---|
| CP(C)CNCCl | -17.4 |
| CP(C)C/N=C\Cl.[H][H] | 11.4 |

---

# C/N=C(\Cl)C#N.N/C=N\C=O

| product | reaction energy (kcal/mol) |
|---|---|
| C/N=C(\Cl)C(=N)/N=C/N.[C-]#[O+] | -8.9 |
| C/N=C(\Cl)C(=N)C(N)N=C=O | -16.9 |
| C/N=C(\Cl)C(=N)N(C=N)C=O | -11.1 |

---

# C/N=C/Cl.c1ccoc1

| product | reaction energy (kcal/mol) |
|---|---|
| CN1[C@H]2C=C[C@H](O2)[C@H]1Cl | -1.9 |
| C=N[C@H](Cl)[C@@H]1CC=CO1 | -6.7 |
| C=N[C@H](Cl)[C@@H]1C=COC1 | -6.2 |
| C/N=C(/Cl)C1C=CCO1 | -3.1 |

---

# C=C/C=N/CCC(=O)O

| product | reaction energy (kcal/mol) |
|---|---|
| C=C/C=[NH+]/C/C=C(\[O-])O | 34.1 |
| C/C=C\N=C\CC(=O)O | -0.4 |
| C=C/C=N/CC.O=C=O | -2.3 |
| C=C/C=N/CC=C=O.O | 39.7 |
| C=C/C=N/C=C.O=CO | 27.2 |